C=CCCl with 16 partners: lowest calculated barriers found (gas phase, no zero-point energy; reactants and products apart; closed-shell steps only; ±0.5 kcal/mol)

| partner | products | barrier (kcal/mol) | reaction energy (kcal/mol) |
|---|---|---|---|
| dimethylborane | CB(C)CCCCl | 2 | -34 |
| diazomethane | ClCC1CCN=N1 | 13 | -39 |
| cyclopentadiene | ClC[C@H]1C[C@H]2C=C[C@@H]1C2 | 17 | -30 |
| performic acid | ClCC1CO1.O=CO | 19 | -49 |
| hydrazoic acid | ClCC1CNN=N1 | 20 | -26 |
| furan | ClC[C@H]1C[C@@H]2C=C[C@H]1O2 | 23 | -15 |
| 2-methoxybutadiene | COC1=CCCC(CCl)C1 | 25 | -46 |
| pyrrole | ClC[C@H]1C[C@H]2C=C[C@@H]1N2 | 27 | -7 |
| hydrogen sulfide | C=CCS.Cl | 33 | -3 |
| phenol | C[C@H](CCl)[C@@H]1C=CC=CC1=O | 33 | -7 |
| N,N-dimethylvinylamine | CC(C/C=C\Cl)N(C)C | 35 | -21 |
| boron trifluoride | FB(F)CC(F)CCl | 35 | 15 |
| phosphine | CC(P)CCl | 45 | -27 |
| hydrogen fluoride | CC(F)CCl | 45 | -17 |
| hydroxylamine | ONCCCCl | 47 | -23 |
| ethanol | CCOC(C)CCl | 50 | -20 |